Addition, calculated reaction energy and barrier (electronic energies, gas phase; relative to separate molecules; closed-shell steps only; from a machine-learned potential)

(reaction energy, barrier; kJ/mol)
- C#N.CC#N → C=C=NC=N: 86 ± 1, 196 ± 2
- N#CCc1ccc(N)cc1.O=[O+][O-] → N#CC(OOO)c1ccc(N)cc1: -173 ± 4, 78 ± 9
- C=C/C=C/OC.N#CCC(F)(F)F → C=CC(COC)N=C=CC(F)(F)F: 48 ± 4, 221 ± 4
- C#CCC#N.NN → C=C(CC#N)NN: -175 ± 2, 255 ± 2
- C#N.N#CCCCO → C=NN=C=CCCO: 186 ± 2, 278 ± 3
- CBC.N#CCC#N → CB(C)/N=C/CC#N: -171 ± 2, 41 ± 2